Calculated reaction path (gas phase, no zero-point energy; machine-learned potential, ±2 kJ/mol)

FC(F)(F)c1ccc([CH+]C2CC2)cc1 → C=CC[CH+]c1ccc(C(F)(F)F)cc1

Start (Å)
C 3.457 0.337 -1.742
C 3.528 -1.020 -1.255
C 2.100 -0.359 -1.346
C 1.535 0.045 -0.137
C 0.168 0.093 0.209
C -0.861 -0.284 -0.686
C -2.174 -0.216 -0.282
C -2.478 0.230 1.011
C -3.938 0.292 1.407
F -4.093 0.745 2.644
F -4.601 1.095 0.579
F -4.482 -0.919 1.331
C -1.485 0.607 1.908
C -0.163 0.539 1.506
H 3.502 0.524 -2.803
H 3.762 1.150 -1.102
H 3.887 -1.211 -0.256
H 3.624 -1.834 -1.958
H 1.478 -0.686 -2.162
H 2.232 0.359 0.636
H -0.624 -0.625 -1.683
H -2.972 -0.500 -0.953
H -1.746 0.948 2.897
H 0.628 0.828 2.186

Saddle point (Å), 86 kJ/mol above the start
C 3.401 1.005 -1.816
C 2.565 -0.750 -0.713
C 2.114 0.725 -1.460
C 1.779 0.293 -0.043
C 0.330 0.092 0.265
C -0.518 -0.613 -0.589
C -1.856 -0.768 -0.265
C -2.347 -0.223 0.919
C -3.811 -0.385 1.236
F -4.085 -0.053 2.493
F -4.553 0.388 0.437
F -4.203 -1.646 1.046
C -1.509 0.474 1.776
C -0.167 0.633 1.445
H 3.677 1.129 -2.856
H 4.175 1.132 -1.070
H 3.600 -0.906 -0.444
H 2.088 -1.532 -1.288
H 1.348 0.608 -2.212
H 2.335 0.834 0.714
H -0.157 -1.053 -1.510
H -2.516 -1.315 -0.922
H -1.895 0.889 2.694
H 0.487 1.177 2.113

Product (Å), 28 kJ/mol from the start
C 3.305 1.478 -1.821
C 2.509 -0.738 -0.942
C 2.400 0.494 -1.845
C 1.763 -0.113 0.146
C 0.380 -0.166 0.370
C -0.482 -0.994 -0.391
C -1.825 -1.030 -0.100
C -2.324 -0.253 0.954
C -3.813 -0.288 1.232
F -4.086 0.131 2.460
F -4.446 0.501 0.368
F -4.286 -1.522 1.091
C -1.496 0.567 1.719
C -0.149 0.618 1.424
H 3.213 2.331 -2.478
H 4.172 1.435 -1.175
H 3.543 -0.934 -0.679
H 2.040 -1.607 -1.387
H 1.513 0.554 -2.460
H 2.339 0.531 0.803
H -0.090 -1.601 -1.194
H -2.497 -1.658 -0.667
H -1.910 1.151 2.528
H 0.513 1.253 1.996

Bond lengths, start to saddle to product (Å; atoms in order): C1-C2 1.44, 2.24, 2.51; C3-C4 1.39, 1.52, 2.18; C2-C4 2.52, 1.47, 1.46


CONCC(C)(C)C → CC(C)(C)C=N.CO (loss of methanol)

Start (Å)
C 0.804 3.218 -0.287
O 0.693 1.846 -0.610
N 1.096 1.098 0.547
C -0.001 0.232 0.963
C -0.367 -0.981 0.092
C -1.472 -1.734 0.833
C 0.843 -1.900 -0.064
C -0.879 -0.570 -1.286
H 0.176 3.470 0.568
H 1.837 3.485 -0.062
H 0.463 3.763 -1.166
H 1.861 0.526 0.204
H -0.875 0.870 1.096
H 0.286 -0.137 1.952
H -2.347 -1.097 0.976
H -1.132 -2.067 1.816
H -1.784 -2.613 0.268
H 1.635 -1.429 -0.648
H 0.559 -2.815 -0.586
H 1.252 -2.182 0.909
H -0.115 -0.046 -1.855
H -1.185 -1.456 -1.845
H -1.741 0.092 -1.198

Saddle point (Å), 241 kJ/mol above the start
C -0.115 3.466 0.351
O -0.141 2.259 -0.361
N 1.319 1.009 0.230
C 0.358 0.161 0.711
C -0.063 -1.117 -0.011
C -1.376 -1.592 0.607
C 1.013 -2.187 0.197
C -0.262 -0.872 -1.505
H 0.122 3.302 1.407
H 0.634 4.130 -0.084
H -1.087 3.958 0.268
H 1.482 0.837 -0.763
H -0.449 1.107 0.401
H 0.381 0.080 1.798
H -2.172 -0.869 0.427
H -1.273 -1.723 1.685
H -1.677 -2.548 0.178
H 1.965 -1.867 -0.229
H 0.722 -3.124 -0.281
H 1.167 -2.380 1.259
H 0.671 -0.607 -2.005
H -0.630 -1.781 -1.981
H -0.981 -0.072 -1.681

Product (Å), -123 kJ/mol from the start
C 0.686 3.946 1.459
O -0.590 3.407 1.198
N -0.160 1.114 -0.490
C -0.303 0.024 0.152
C -0.197 -1.392 -0.357
C -1.531 -2.085 -0.069
C 0.917 -2.084 0.433
C 0.108 -1.443 -1.847
H 1.348 3.225 1.950
H 1.178 4.299 0.548
H 0.557 4.796 2.126
H 0.053 0.947 -1.472
H -0.476 2.693 0.551
H -0.535 0.114 1.214
H -2.348 -1.609 -0.612
H -1.766 -2.053 0.996
H -1.479 -3.130 -0.372
H 1.884 -1.623 0.235
H 0.973 -3.137 0.152
H 0.728 -2.032 1.506
H 1.072 -0.985 -2.073
H 0.149 -2.480 -2.180
H -0.662 -0.937 -2.430

Bond lengths, start to saddle to product (Å; atoms in order): O2-N3 1.44, 2.01, 2.88; C4-H13 1.09, 1.28, 2.70; O2-H13 2.51, 1.41, 0.97


CC(C)(C)SC=O → C=C(C)C.OC=S

Start (Å)
C 0.450 -1.686 0.797
C 0.093 -0.367 0.117
C 0.933 -0.183 -1.141
C -1.399 -0.323 -0.192
S 0.524 0.907 1.369
C 0.132 2.438 0.609
O -0.322 2.623 -0.493
H -0.114 -1.822 1.719
H 1.513 -1.736 1.028
H 0.207 -2.508 0.122
H 0.716 -1.000 -1.831
H 0.702 0.758 -1.634
H 1.995 -0.209 -0.903
H -1.634 -1.121 -0.899
H -1.986 -0.482 0.712
H -1.681 0.626 -0.638
H 0.364 3.264 1.299

Saddle point (Å), 211 kJ/mol above the start
C 0.769 -1.448 0.778
C -0.069 -0.655 -0.171
C 0.522 -0.027 -1.275
C -1.530 -0.956 -0.197
S -0.373 1.258 1.614
C 0.443 2.436 0.737
O 0.564 2.461 -0.518
H 0.306 -1.538 1.757
H 1.764 -1.027 0.883
H 0.867 -2.451 0.349
H -0.088 0.035 -2.172
H 0.484 1.212 -0.933
H 1.579 -0.210 -1.436
H -1.654 -1.895 -0.746
H -1.938 -1.080 0.801
H -2.083 -0.180 -0.720
H 0.928 3.248 1.288

Product (Å), 83 kJ/mol from the start
C 0.860 -1.597 0.379
C 0.027 -0.886 -0.642
C 0.570 -0.110 -1.588
C -1.452 -1.095 -0.536
S -0.551 1.407 2.399
C 0.211 2.518 1.498
O 0.647 2.376 0.257
H 0.567 -1.284 1.383
H 1.922 -1.396 0.245
H 0.698 -2.674 0.315
H -0.044 0.386 -2.327
H 0.448 1.474 -0.061
H 1.642 0.019 -1.659
H -1.688 -2.158 -0.605
H -1.810 -0.747 0.435
H -1.990 -0.567 -1.320
H 0.433 3.514 1.866

Bond lengths, start to saddle to product (Å; atoms in order): C2-S5 1.84, 2.63, 3.85; C3-H12 1.09, 1.29, 2.20; O7-H12 2.41, 1.32, 0.98